Isomers, calculated energies in kJ/mol (gas phase, no zero-point energy; best shapes found; machine-learned potential)

CC[C@@](F)(Cl)[C@H](C)O < COC(F)(Cl)C(C)C < CO[C@@H](C)[C@](C)(F)Cl < CO[C@@H](C)[C@H](F)CCl
0, 14 ± 2, 48 ± 2, 64 ± 2

C=C1CCC(=C=CC)O1 < C=C=C=C1CCC(C)O1 < C=C=C=C1CCC1(C)O < CC#C[C@@]12CC[C@]1(C)O2 < CC1=C=C2CCC2(C)O1
0, 25 ± 2, 88 ± 2, 96 ± 2, 163 ± 2

N[C@@]1(CBr)CO[C@@H](O)C1=O < NC(C=O)(CBr)C(=O)CO < NC(CO)(CBr)C(=O)C=O < NC1(CBr)COC(O)=C1O < NC(C=O)(CBr)/C(O)=C/O
0, 10 ± 3, 35 ± 3, 46 ± 3, 47 ± 3

C1CNCSC1 ≈ CC1CNCS1 < C=CCNCS < C=CC[NH2+]C[S-]
0, 0, 85 ± 2, 176 ± 2

C[Si](C)(C)C(O)Cc1cccs1 < C[Si](C)(C)[C@@H]1C[C@]2(C=CCS2)O1 < C[Si](C)(C)[C@@]1(O)C[C@]12C=CCS2 < C[Si](C)(C)C(O)C=C=C/C=C\S
0, 112 ± 4, 113 ± 4, 203 ± 4

C=C(C=N)/C(=N\P)C(C)CC < CCC(C)/C(=N/P)C1=CNC1 < CC/C(C)=C(\NP)C1=CNC1 < CCC(C)C(N=P)=C1CNC1
0, 62 ± 3, 82 ± 3, 89 ± 3